Computed reactions and their energies (gas phase, no zero-point energy; from a machine-learned potential, ±0.6 kcal/mol)

From CC1=C(N)O/C1=C(\O)F
→ CC(=C=C(O)F)C(N)=O: reaction energy -27.2 kcal/mol
→ CC(=C=[NH2+])/C(O)=C(/[O-])F: reaction energy -10.7 kcal/mol
→ CC1=C(C(=O)F)OC1N: reaction energy -27.5 kcal/mol


From CC1CC2=CCC=C2C1
→ CC1CC2=C(CC=C2)C1: reaction energy 1.0 kcal/mol